[1,3] shift of a group, calculated barrier and reaction energy (gas phase, electronic energies; closed-shell steps only)

(barrier, reaction energy; kJ/mol)
CO/C(O)=C(\C)Br → CC(C)(Br)C(=O)O: 224 ± 9, -154 ± 2
CN1[SiH2]OC=N/C1=C\Cl → C/N=C1/N=CO[SiH2]C1Cl: 243 ± 3, 60 ± 3
C=C(Cl)OOCC → CCOCC(=O)Cl: 50 ± 9, -304 ± 2
CNSC#CC(C)(Cl)C(C)=N → CNSC(=C=C(C)Cl)C(C)=N: 315 ± 3, -14 ± 3
C/C=C(\Br)C#CF → CC=C=C=C(F)Br: 211 ± 2, -18 ± 2
C=C1CNC(=C)S1 → C=C1CC(=S)CN1: 298 ± 2, -7 ± 2
CC1=C=NCCC1Br → CC1=CCCN=C1Br: 97 ± 2, -165 ± 2
COC1=C=NNC1 → COC1(C#N)CN1: 100 ± 9, -234 ± 2
CNC#CCO → C=C=C(O)NC: 267 ± 2, -33 ± 2
SC1=N[C@H]2C[C@@H]1O2 → S[C@@]12N=CC[C@@H]1O2: 139 ± 2, -58 ± 2
C#C[C@@]12C[C@@H](C1)C(F)=C2F → C#C[C@]12CC=C(F)[C@@]1(F)C2: 163 ± 9, -95 ± 3
S=NC1C=NC1=S → S=c1nccns1: 97 ± 9, -223 ± 9
C=C1C(=O)C1(C)F → CC1=C(CF)C1=O: 252 ± 2, -62 ± 2
O=C=C1C(=O)CC(O)N1Cl → O=C(Cl)C1=NC(O)CC1=O: 88 ± 9, -152 ± 3